Computed reactions, easiest found (gas phase, no zero-point energy; reactants and products apart; closed-shell steps only; ±0.5 kcal/mol)

reaction, barrier, reaction energy (kcal/mol)
COC(=O)/C=C/C(=O)OC.O>>COC(=O)C(O)/C=C(\O)OC  37.0  11.0
COC(=O)/C=C/C(=O)OC.O>>COC(=O)/C=C/C(O)(O)OC  46.1  6.7
COC(=O)/C=C/C(=O)OC.O>>CO.COC(=O)/C=C/C(=O)O  48.8  4.8
COC(=O)/C=C/C(=O)OC.O>>COC(=O)CC(O)C(=O)OC  54.8  -13.9
COC(=O)/C=C/c1ccc(C)cc1.O>>COC(=O)C(O)Cc1ccc(C)cc1  64.7  -9.9
COC(=O)/C=C/c1ccc(C)cc1.O>>COC(=O)/C=C/C1=CC=C(C)CC1O  68.3  16.8